Calculated reactions, lowest barriers found (gas phase, electronic energies; relative to separate molecules; products apart, ions in contact; ±4 kJ/mol)

Start: C/N=C(/C)SC.O=C(S)CCO

| product | barrier (kJ/mol) | reaction energy (kJ/mol) | kind |
|---|---|---|---|
| C/[NH+]=C(/C)SC.O=C([S-])CCO | 24 | -7 | hydrogen transfer between molecules |
| C/N=C(/C)SCC(O)(S)CCO | 337 | -23 | addition |
| C.C/N=C(\SC)SC(=O)CCO | 360 | 24 |  |